Calculated reaction energies (gas phase, no zero-point energy; reactants and products apart; closed-shell steps only)

reaction, reaction energy (kJ/mol)
NC(=O)CC(=O)S>>C=C(N)O.O=C=S,+70 ± 2
NC(=O)CC(=O)S>>NC(=O)CC(O)=S,+11 ± 2
NC(=O)CC(=O)S>>N=C(O)CC(=O)S,+56 ± 2
NC(=O)CC(=O)S>>C=C(O)S.N=C=O,+145 ± 2
NC(=O)CC(=O)S>>N/C(O)=C\C(=O)S,+39 ± 2
C=P(C)(C)C.CC(=O)B(O)O>>CC(=O)B(O)OP(C)(C)(C)C,-99 ± 3
O/C(F)=C1\CSC(S)=C1F>>F.O=C=C1CSC(S)=C1F,+53 ± 3
O/C(F)=C1\CSC(S)=C1F>>O/C(F)=C1\C[SH+]C([S-])=C1F,+153 ± 3
O/C(F)=C1\CSC(S)=C1F>>OC1(F)C/C1=C(/F)C(=S)S,+130 ± 3
O/C(F)=C1\CSC(S)=C1F>>O[C@]1(F)C2=C(F)[C@]1(S)SC2,+301 ± 3
C=C(C)C(C#CCC)OC>>C=C(C)C=C=CCC.C=O,+23 ± 2
C=C(C)C(C#CCC)OC>>CC=C=C1C(OC)C1(C)C,+58 ± 2
C=C(C)C(C#CCC)OC>>CCC1=CC(OC)=C(C)C1,-150 ± 2
CS(=O)/C=C\CC1CC1>>C[S+](O)/C=C\[CH-]C1CC1,+92 ± 3
CS(=O)/C=C\CC1CC1>>CSO/C=C\CC1CC1,0 ± 3
CS(=O)/C=C\CC1CC1>>C1=CC1.C=CCS(C)=O,+208 ± 3
CS(=O)/C=C\CC1CC1>>O=S1CC1CCC1CC1,-20 ± 3
CC(=O)C=O.Oc1ccccc1>>CC(=O)[C@H](O)[C@@H]1C=CC=CC1=O,-7 ± 2
CC(=O)C=O.Oc1ccccc1>>C[C@](O)(C=O)[C@H]1C=CC=CC1=O,+6 ± 2
CC(=O)C=O.Oc1ccccc1>>C[C@](O)(C=O)[C@@H]1C=CC=CC1=O,+10 ± 2
CC(=O)C=O.Oc1ccccc1>>CC(=O)[C@H]1O[C@@]2(O)C=C[C@@H]1C=C2,+60 ± 2
CC(=O)C=O.Oc1ccccc1>>CC(=O)[C@H]1O[C@H]2C=C[C@@H]1C=C2O,+77 ± 2
CC(=O)C=O.Oc1ccccc1>>C[C@]1(C=O)O[C@@H]2C=C[C@H]1C(O)=C2,+89 ± 2
CC(=O)C=O.Oc1ccccc1>>CC(=O)COC1C=CC=CC1=O,+59 ± 2
CC(=O)C=O.Oc1ccccc1>>C[C@H](C=O)O[C@@H]1C=CC=CC1=O,+75 ± 2
CC(=O)C=O.Oc1ccccc1>>C=C(C=O)OC1C=CC(O)=CC1,+119 ± 2
O=CCC(F)F>>F.O=C/C=C/F,+75 ± 2
O=CCC(F)F>>C=CF.O=CF,+76 ± 2
O=CCC(F)F>>F.O=C/C=C\F,+79 ± 2
O=CCC(F)F>>O/C=C/C(F)F,+29 ± 2
O=CCC(F)F>>C=C(F)F.C=O,+144 ± 2
O=CCC(F)F>>O=C=CC(F)F.[H][H],+149 ± 2
O=CCC(F)F>>O=CC(F)CF,+45 ± 2
C=CO.CC=O>>CC(O)CC=O,-103 ± 1
C=CO.CC=O>>C=COC(C)O,-51 ± 1
C=CO.CC=O>>CCOCC=O,-41 ± 1
C=CO.CC=O>>C=COCCO,-7 ± 1
C=CO.CC=O>>CC(=O)CCO,-119 ± 1